Computed reactions and their energies (electronic energies, gas phase; reactants and products apart; closed-shell steps only)

Start: C[BH2-][S+]1CC1C1CCC1
- CBSCCC1CCC1: ΔE = -1.52 ± 0.03 eV

---

Start: C=C(CC)O/C=N/C
- C=C=CC.CNC=O: ΔE = 0.62 ± 0.03 eV
- C/C=C1\CC(NC)O1: ΔE = 0.41 ± 0.02 eV
- C=N[C@H]1O[C@]1(C)CC: ΔE = 0.30 ± 0.02 eV
- C#CCC.C/N=C/O: ΔE = 1.14 ± 0.02 eV
- C=CCC.CN=C=O: ΔE = -0.24 ± 0.02 eV

---

Start: CC(=C=O)[C@@]12C[C@@H]1C2
- C/C(C=O)=C1/C=CC1: ΔE = -1.00 ± 0.01 eV

---

Start: C=CP(C)C=S.CCC1=C(F)S1
- C=CP(C)[C@H]1S[C@@]1(CC)C(F)=S: ΔE = -2.93 ± 0.04 eV

---

Start: CS(=O)(=O)C(F)Cl
- CS(=O)(O)=C(F)Cl: ΔE = 2.35 ± 0.02 eV  ([1,3] hydrogen shift)
- C=S(=O)(O)C(F)Cl: ΔE = 1.96 ± 0.02 eV  ([1,3] hydrogen shift)
- F.O=S1(=O)CC1Cl: ΔE = 1.30 ± 0.02 eV  (loss of hydrogen fluoride)

---

Start: C=C1CNCC=C(CCl)C1=O
- CC1=C([O-])C(CCl)=CC=[NH+]C1: ΔE = 0.77 ± 0.09 eV  ([1,5] hydrogen shift)
- C=C1C=CNCC(=C)C1=O.Cl: ΔE = 0.44 ± 0.03 eV  (loss of hydrogen chloride)
- C=C=C(O)/C(=C\CN=C)CCl: ΔE = 1.71 ± 0.03 eV
- C=C/C(=C\Cl)C(=O)C(=C)CN: ΔE = 0.52 ± 0.03 eV
- C=NCC(=C)C(=O)C(=C)CCl: ΔE = 0.65 ± 0.03 eV

---

Start: C/N=N/PC(C)(S)SC
- CN[N+]#[PH]C(C)([S-])SC: ΔE = 0.67 ± 0.03 eV  ([1,5] hydrogen shift)
- CN/N=P/C(C)(S)SC: ΔE = -0.11 ± 0.03 eV  ([1,3] hydrogen shift)
- C/N=N/PC(C)=S.CS: ΔE = 0.84 ± 0.03 eV  (loss of methanethiol)
- C/N=N/[PH](S)=C(C)SC: ΔE = 0.71 ± 0.03 eV  ([1,2] shift of a group)
- C/N=N/P=C(\C)SC.S: ΔE = 0.65 ± 0.03 eV  (loss of hydrogen sulfide)

---

Start: CC1=C(C=N)C1.Oc1ncco1
- C[C@]1(n2ccoc2=O)C[C@@H]1C=N: ΔE = -2.32 ± 0.04 eV  (addition)
- C=C1C[C@]1(C=N)[C@]1(O)NC=CO1: ΔE = -0.62 ± 0.04 eV  (addition)